Calculated reactions, lowest barriers found (gas phase, no zero-point energy; products apart; closed-shell steps only)

# CCCC(C)(CN)C(C)C
1. C=N.CCCC(C)C(C)C; energy change 79 ± 3 kJ/mol, Ea = 428 ± 3 kJ/mol

# CC[C@H]1C[C@@H](O)N1
1. CCC(N)CC=O; energy change -41 ± 2 kJ/mol, Ea = 168 ± 2 kJ/mol
2. CCC1CC=N1.O; energy change 68 ± 2 kJ/mol, Ea = 244 ± 2 kJ/mol  (loss of water)
3. C=CCC.N=CO; energy change 30 ± 2 kJ/mol, Ea = 264 ± 9 kJ/mol  (retro-[2+2] cycloaddition)
4. CCC1C=CN1.O; energy change 105 ± 2 kJ/mol, Ea = 271 ± 2 kJ/mol  (loss of water)
5. C=CO.CCC=N; energy change 71 ± 2 kJ/mol, Ea = 311 ± 2 kJ/mol  (retro-[2+2] cycloaddition)
6. CCC(C)NC=O; energy change -108 ± 2 kJ/mol, Ea = 330 ± 2 kJ/mol

# CO[C@]1([C@H](C)N)NCO[C@@H]1F
1. C=N[C@](OC)([C@H](C)N)[C@H](O)F; energy change 34 ± 3 kJ/mol, Ea = 218 ± 3 kJ/mol
2. CO.C[C@H](N)C1=NCO[C@@H]1F; energy change 44 ± 3 kJ/mol, Ea = 232 ± 3 kJ/mol  (loss of methanol)
3. CNCO[C@H](F)C(=O)[C@H](C)N; energy change 14 ± 3 kJ/mol, Ea = 303 ± 3 kJ/mol
4. C=C[C@@]1(OC)NCO[C@@H]1F.N; energy change 87 ± 3 kJ/mol, Ea = 313 ± 3 kJ/mol  (loss of ammonia)